Calculated reactions (gas phase, electronic energies; machine-learned potential, ±0.6 kcal/mol)

C=N[C:1](C(C)C)([CH3:2])[F:3] → C=N[C:1](C(C)C)=[CH2:2].[FH:3] (loss of hydrogen fluoride): broken C1–F3, C2–H4; formed F3–H4; barrier 47.3 kcal/mol

C=N[C:1](C)([F:2])[CH:3](C)C → C=N[C:1](C)=[C:3](C)C.[FH:2] (loss of hydrogen fluoride): broken C1–F2, C3–H4; formed F2–H4; barrier 49.4 kcal/mol

C[C:2](F)(N=[CH2:1])[CH:3](C)[CH3:4] → C/[C:2](F)=N/[CH3:1].C[CH:3]=[CH2:4] (loss of propene): broken C2–C3, C4–H5; formed C1–H5; barrier 55.9 kcal/mol